Lowest calculated barriers found (gas phase, no zero-point energy; products apart; closed-shell steps only; ±3 kJ/mol)

From O=C=C=C1NC=N[C]O1
  C#N.N=C=C=C=O.[C-]#[O+]   energy change -132 kJ/mol, barrier 157 kJ/mol
  O=C=C=C=NCN=C=O   energy change -220 kJ/mol, barrier 281 kJ/mol


From CN(C)[C@H]1C[C@]2(C)[C@H]1[C@H]2O
  CC1=C(O)CC(N(C)C)C1   energy change -138 kJ/mol, barrier 220 kJ/mol


From CCC(CCC(C)O)=C(C)C
  CC[C@H]1CC[C@H](C)OC1(C)C   energy change -59 kJ/mol, barrier 277 kJ/mol
  C.CCC(CCC=O)=C(C)C   energy change 52 kJ/mol, barrier 391 kJ/mol